Easiest reactions found, calculated (gas phase, electronic energies; reactants and products apart; closed-shell steps only; from a machine-learned potential)

# CC(C)NCN.[SiH3]N1CC1
- CCN([SiH3])C(C)(C)NCN: barrier 66.4 ± 2.1 kcal/mol, energy change -32.7 ± 0.7 kcal/mol
- CC(C)N[SiH2]N1CC1.CN: barrier 68.4 ± 0.7 kcal/mol, energy change -26.4 ± 0.7 kcal/mol